Lowest calculated barriers found (electronic energies, gas phase; reactants and products apart)

Reactant: C=CCC1CN1.CS
Product: CS[C@H](C)C[C@@H]1CN1
Barrier: 1.99 ± 0.02 eV
Reaction energy: -1.05 ± 0.02 eV

Reactant: C=CCC1CN1.CS
Product: CS[C@H](C)C[C@H]1CN1
Barrier: 2.08 ± 0.02 eV
Reaction energy: -1.09 ± 0.02 eV

Reactant: C=CCC1CN1.CS
Product: CSCCCC1CN1
Barrier: 2.09 ± 0.03 eV
Reaction energy: -0.98 ± 0.03 eV

Reactant: C[C@H](F)[C@](C=O)(CPO)N=S
Product: C=PO.CC(F)/C(C=O)=N/S
Barrier: 0.88 ± 0.09 eV
Reaction energy: 0.18 ± 0.09 eV

Reactant: C[C@H](F)[C@](C=O)(CPO)N=S
Product: CC(F)C1(C=O)CP(O)[NH+]1[S-]
Barrier: 0.91 ± 0.09 eV
Reaction energy: -1.06 ± 0.09 eV

Reactant: C[C@H](F)[C@](C=O)(CPO)N=S
Product: C[C@H](F)[C@]1(C=O)CPOSN1
Barrier: 1.79 ± 0.09 eV
Reaction energy: -0.90 ± 0.09 eV

Reactant: C[C@H](F)[C@](C=O)(CPO)N=S
Product: C[C@H](F)[C@]1(N=S)COP(O)C1
Barrier: 2.06 ± 0.09 eV
Reaction energy: -1.36 ± 0.09 eV